Easiest reactions found, calculated (electronic energies, gas phase; products apart; closed-shell steps only)

Start: N=CC[C@@H]1CO[C@H]1Cl

| product | barrier (kcal/mol) | reaction energy (kcal/mol) | kind |
|---|---|---|---|
| Cl.N=CCC1=COC1 | 50.6 ± 0.6 | 26.6 ± 0.6 | loss of hydrogen chloride |
| C=CCC=N.O=CCl | 66.1 ± 0.6 | 4.3 ± 0.6 | retro-[2+2] cycloaddition |
| C=O.N=CC/C=C/Cl | 69.9 ± 2.1 | 16.3 ± 0.6 | retro-[2+2] cycloaddition |
| N=CCC(C=O)CCl | 72.7 ± 0.6 | -16.6 ± 0.6 |  |
| N=CC/C(=C\Cl)CO | 93.1 ± 0.6 | -8.3 ± 0.6 |  |

Start: CC1CCC(=N)C(=O)O1

| product | barrier (kcal/mol) | reaction energy (kcal/mol) | kind |
|---|---|---|---|
| C=CCCC(=N)C(=O)O | 54.3 ± 0.7 | 4.9 ± 0.6 |  |
| C/C=C/CC(=N)C(=O)O | 65.0 ± 0.6 | 2.8 ± 0.6 |  |
| C[C@@]12CC[C@]1(N)C(=O)O2 | 66.5 ± 2.1 | 13.3 ± 0.6 |  |
| C/C=C\CC(=N)C(=O)O | 68.8 ± 0.6 | 3.4 ± 0.6 |  |

Start: C=C(C)O[C@@H](F)[C@H](C)O

| product | barrier (kcal/mol) | reaction energy (kcal/mol) | kind |
|---|---|---|---|
| C/C(O)=C\F.CC(C)=O | 58.8 ± 0.6 | 10.3 ± 0.6 | loss of acetone |